Isomers by computed energy, kcal/mol (gas phase, electronic energies; best shapes found; from a machine-learned potential, ±0.6 kcal/mol)

isomer,energy
C/C(O)=C/CNCC=O,0.0
C[C@H]1O[C@@](C)(O)[C@H]2CN12,0.2
C=CO[C@@](C)(O)[C@H]1CN1,17.6